[R]CC(=O)O with nitrone (addition): calculated barriers against R (gas phase, electronic energies; relative to separate molecules; lowest routes found; ±3 kJ/mol)

R = carboxymethyl: C=[N+](C)[O-].O=C(O)CCC(=O)O → CN(O)COC(=O)CCC(=O)O

barrier, kJ/mol
C=[N+](C)[O-].O=C(O)CCCl → CN(O)COC(=O)CCCl: -14
C=[N+](C)[O-].O=C(O)CB(O)O → CN(O)COC(=O)CB(O)O: -14
C=[N+](C)[O-].O=C(O)CCC(=O)O → CN(O)COC(=O)CCC(=O)O: -13
C=[N+](C)[O-].NCC(=O)O → CN(O)COC(=O)CN: -10
C=[N+](C)[O-].CC(=O)O → CC(=O)OCN(C)O: -7
C=[N+](C)[O-].CCC(=O)O → CCC(=O)OCN(C)O: -5